Loss of hydrogen, calculated barrier and reaction energy (gas phase, no zero-point energy; products apart; closed-shell steps only; from a machine-learned potential)

(barrier, reaction energy; kJ/mol)
- C[SiH2]/C=C(/CN)C(N)[SiH3] → C[Si@@H]1C=C(CN)[C@@H]([SiH3])N1.[H][H]: 207 ± 3, -23 ± 3
- NC1=C(O)CC(Cl)C1 → N=C1CC(Cl)C=C1O.[H][H]: 375 ± 2, 99 ± 2
- C#CCC(C=C)(CO)N(C)O → CN(O)C1(CO)C=C=CC=C1.[H][H]: 408 ± 9, 167 ± 3
- C[C@@H](N)[C@@H](C)C[SiH3] → C[C@H]1C[SiH2]N[C@@H]1C.[H][H]: 196 ± 2, -8 ± 2
- O/C=C1/CCN1 → O=CC1=NCC1.[H][H]: 287 ± 2, 91 ± 2
- NC1=C(N)SCN1 → N=C1NCSC1=N.[H][H]: 277 ± 2, 65 ± 2
- O=CC=C=C(O)Cl → O=CC#CC(=O)Cl.[H][H]: 286 ± 2, 104 ± 2
- CN1CCC(N)B1N → CN1CCC(=N)B1N.[H][H]: 428 ± 2, 114 ± 2
- COB/C(C)=C(\C)O → C=C(BOC)C(C)=O.[H][H]: 265 ± 2, 130 ± 2
- [BH3-]O/C(CO)=[S+]\C → [BH3-]O/C(C=O)=[S+]\C.[H][H]: 401 ± 2, 139 ± 2
- [BH3-]O/C(CO)=[S+]\C → BO/C(=C/O)SC.[H][H]: 131 ± 2, 19 ± 2
- CCC(N)(CC)[SiH2]C → CC[C@@]1(N)CC[Si@@H]1C.[H][H]: 352 ± 2, 114 ± 2